Easiest reactions found, calculated (gas phase, no zero-point energy)

# OC1C=CC=C1

| product | reaction energy (kcal/mol) | barrier (kcal/mol) |
|---|---|---|
| OC1=CC=CC1 | -7.2 ± 0.2 | 28.0 ± 0.2 |
| C1=C[C@@H]2O[C@@H]2C1 | 11.3 ± 0.2 | 69.3 ± 2.0 |
| C=C/C=C\C=O | 2.6 ± 0.3 | 82.8 ± 2.0 |